Lowest calculated barriers found (gas phase, electronic energies; products apart; closed-shell steps only; from a machine-learned potential)

# C=C(C)C(O)Cl
→ C=C(C)C=O.Cl: Ea = 127 ± 2 kJ/mol; reaction energy +28 ± 2 kJ/mol
→ C/C(=C\O)CCl: Ea = 168 ± 2 kJ/mol; reaction energy -1 ± 2 kJ/mol
→ C=C(C)C(=O)Cl.[H][H]: Ea = 380 ± 2 kJ/mol; reaction energy +68 ± 2 kJ/mol

* * *

# OC(Cl)C(F)(F)F
→ Cl.O=CC(F)(F)F: Ea = 214 ± 2 kJ/mol; reaction energy +64 ± 2 kJ/mol
→ F.O=CC(F)(F)Cl: Ea = 276 ± 2 kJ/mol; reaction energy +87 ± 2 kJ/mol
→ OC(F)C(F)(F)Cl: Ea = 300 ± 2 kJ/mol; reaction energy +27 ± 2 kJ/mol
→ F.OC(Cl)=C(F)F: Ea = 349 ± 2 kJ/mol; reaction energy +153 ± 2 kJ/mol
→ O=C(Cl)C(F)(F)F.[H][H]: Ea = 404 ± 2 kJ/mol; reaction energy +113 ± 2 kJ/mol
→ FC(F)F.O=CCl: Ea = 415 ± 2 kJ/mol; reaction energy +40 ± 2 kJ/mol

* * *

# OCCC(O)Cl
→ Cl.O=CCCO: Ea = 147 ± 2 kJ/mol; reaction energy +43 ± 2 kJ/mol
→ Cl.O/C=C/CO: Ea = 175 ± 2 kJ/mol; reaction energy +84 ± 2 kJ/mol
→ C=CC(O)Cl.O: Ea = 298 ± 2 kJ/mol; reaction energy +61 ± 2 kJ/mol
→ O=CCC(O)Cl.[H][H]: Ea = 391 ± 2 kJ/mol; reaction energy +104 ± 2 kJ/mol
→ O=C(Cl)CCO.[H][H]: Ea = 392 ± 2 kJ/mol; reaction energy +73 ± 2 kJ/mol
→ C=O.CC(O)Cl: Ea = 399 ± 2 kJ/mol; reaction energy +79 ± 2 kJ/mol

* * *

# CN(C)C(O)Cl
→ CN(C)C=O.Cl: Ea = 24 ± 2 kJ/mol; reaction energy -12 ± 2 kJ/mol
→ CNC.O=CCl: Ea = 158 ± 2 kJ/mol; reaction energy +68 ± 2 kJ/mol
→ C/N=C/O.CCl: Ea = 317 ± 2 kJ/mol; reaction energy +44 ± 2 kJ/mol
→ C/N=C\O.CCl: Ea = 317 ± 2 kJ/mol; reaction energy +59 ± 2 kJ/mol
→ CN(C)C(=O)Cl.[H][H]: Ea = 347 ± 2 kJ/mol; reaction energy +45 ± 2 kJ/mol

* * *

# O=[N+]([O-])C(O)Cl
→ O=CCl.O=NO: Ea = 86 ± 2 kJ/mol; reaction energy +9 ± 2 kJ/mol
→ Cl.O=C[N+](=O)[O-]: Ea = 217 ± 2 kJ/mol; reaction energy +52 ± 2 kJ/mol
→ O=NO.O[C]Cl: Ea = 241 ± 2 kJ/mol; reaction energy +204 ± 2 kJ/mol
→ O=NOC(O)Cl: Ea = 242 ± 2 kJ/mol; reaction energy -14 ± 2 kJ/mol

* * *

# OCCl
→ C=O.Cl: Ea = 173 ± 1 kJ/mol; reaction energy +62 ± 1 kJ/mol
→ O=CCl.[H][H]: Ea = 391 ± 1 kJ/mol; reaction energy +89 ± 1 kJ/mol

* * *

# Nc1ccc(C(O)Cl)cc1
→ Cl.Nc1ccc(C=O)cc1: Ea = 87 ± 3 kJ/mol; reaction energy +21 ± 3 kJ/mol
→ NC1(Cl)C=CC(=CO)C=C1: Ea = 167 ± 3 kJ/mol; reaction energy +109 ± 3 kJ/mol
→ N=C1C=CC(C(O)Cl)=CC1: Ea = 337 ± 3 kJ/mol; reaction energy +112 ± 3 kJ/mol
→ Nc1ccccc1.O=CCl: Ea = 426 ± 9 kJ/mol; reaction energy +51 ± 3 kJ/mol

* * *

# OC(Cl)C1CCC1
→ Cl.O=CC1CCC1: Ea = 136 ± 2 kJ/mol; reaction energy +50 ± 2 kJ/mol
→ Cl.OC=C1CCC1: Ea = 193 ± 2 kJ/mol; reaction energy +90 ± 2 kJ/mol
→ O[C@H]1CCC[C@@H]1Cl: Ea = 242 ± 2 kJ/mol; reaction energy -76 ± 2 kJ/mol
→ ClC=C1CCC1.O: Ea = 338 ± 2 kJ/mol; reaction energy +73 ± 2 kJ/mol
→ O=C(Cl)C1CCC1.[H][H]: Ea = 378 ± 2 kJ/mol; reaction energy +73 ± 2 kJ/mol

* * *

# CS(=O)CC(=O)F
→ C[S+](O)/C=C(\[O-])F: Ea = 170 ± 2 kJ/mol; reaction energy +47 ± 2 kJ/mol
→ C=C(O)F.C=S=O: Ea = 203 ± 2 kJ/mol; reaction energy +148 ± 2 kJ/mol
→ [CH2-][S+](C)OC(=O)F: Ea = 203 ± 2 kJ/mol; reaction energy +63 ± 2 kJ/mol
→ [CH2-][S+](O)CC(=O)F: Ea = 215 ± 2 kJ/mol; reaction energy +118 ± 2 kJ/mol
→ [CH2-][S+]1CC(O)(F)O1: Ea = 247 ± 2 kJ/mol; reaction energy +125 ± 2 kJ/mol
→ CS(=O)C=C=O.F: Ea = 250 ± 2 kJ/mol; reaction energy +117 ± 2 kJ/mol
→ CS(=O)/C=C(\O)F: Ea = 313 ± 2 kJ/mol; reaction energy +49 ± 2 kJ/mol

* * *

# CSCC(=O)F
→ C=C(O)F.C=S: Ea = 239 ± 2 kJ/mol; reaction energy +200 ± 2 kJ/mol
→ CSC=C=O.F: Ea = 253 ± 2 kJ/mol; reaction energy +122 ± 2 kJ/mol
→ CS/C=C(/O)F: Ea = 316 ± 2 kJ/mol; reaction energy +97 ± 2 kJ/mol
→ F.O=C1CSC1: Ea = 317 ± 2 kJ/mol; reaction energy +91 ± 2 kJ/mol
→ CSCF.[C-]#[O+]: Ea = 362 ± 2 kJ/mol; reaction energy +80 ± 2 kJ/mol

* * *

# O=C(F)Cc1ccccc1
→ F[C@H]1O[C@H]1c1ccccc1: Ea = 340 ± 9 kJ/mol; reaction energy +149 ± 3 kJ/mol
→ O=C(F)/C=C1\C=CC=CC1: Ea = 370 ± 3 kJ/mol; reaction energy +113 ± 3 kJ/mol
→ O=C(F)/C=C1/C=CC=CC1: Ea = 375 ± 3 kJ/mol; reaction energy +104 ± 3 kJ/mol
→ FCc1ccccc1.[C-]#[O+]: Ea = 378 ± 3 kJ/mol; reaction energy +87 ± 3 kJ/mol

* * *

# CC(C)CC(=O)F
→ CC(C)C=C=O.F: Ea = 257 ± 2 kJ/mol; reaction energy +136 ± 2 kJ/mol
→ C=C(O)F.C=CC: Ea = 288 ± 2 kJ/mol; reaction energy +207 ± 2 kJ/mol
→ CC1CC(=O)C1.F: Ea = 329 ± 2 kJ/mol; reaction energy +130 ± 2 kJ/mol
→ CC(C)/C=C(/O)F: Ea = 333 ± 2 kJ/mol; reaction energy +105 ± 2 kJ/mol
→ CC1(C)CC1=O.F: Ea = 364 ± 2 kJ/mol; reaction energy +210 ± 2 kJ/mol
→ C=C(C)C.O=CF: Ea = 379 ± 2 kJ/mol; reaction energy +123 ± 2 kJ/mol
→ CC(C)CF.[C-]#[O+]: Ea = 395 ± 2 kJ/mol; reaction energy +86 ± 2 kJ/mol
→ C[C@@H]1C[C@](O)(F)C1: Ea = 402 ± 2 kJ/mol; reaction energy +93 ± 2 kJ/mol
→ C=C=O.CC(C)F: Ea = 408 ± 2 kJ/mol; reaction energy +162 ± 2 kJ/mol
→ CC(C)C(=O)CF: Ea = 439 ± 2 kJ/mol; reaction energy +76 ± 2 kJ/mol